Easiest reactions found, calculated (gas phase, electronic energies; closed-shell steps only)

Reactions of C=NN1CC(=C)CCC1C
→ C=CCCC(=C)C/N=N/C: Ea = 60 ± 1 kcal/mol   energy change 18 ± 1 kcal/mol
→ C=CN(CC(=C)CC)N=C: Ea = 93 ± 2 kcal/mol   energy change 19 ± 1 kcal/mol

* * *

Reactions of C=C/C=C1/CC=CC1C
→ C/C=C\C1=C(C)C=CC1: Ea = 38 ± 1 kcal/mol   energy change -6 ± 1 kcal/mol
→ CC/C=C\C1=CC=CC1: Ea = 66 ± 1 kcal/mol   energy change -3 ± 1 kcal/mol
→ C1=C[C@H]2CC=C[C@@H]2CC1: Ea = 80 ± 2 kcal/mol   energy change -10 ± 1 kcal/mol

* * *

Reactions of CC1=C(C)N(C)OC1C
→ C/N=C(/C)C(C)(C)C=O: Ea = 50 ± 2 kcal/mol   energy change -26 ± 1 kcal/mol
→ [CH2-]C1=C(C)C(C)O[NH+]1C: Ea = 74 ± 1 kcal/mol   energy change 55 ± 1 kcal/mol